Partners for COc1ccc[nH]1: lowest computed barriers found (gas phase, no zero-point energy; relative to separate molecules)

| partner | products | barrier (eV) | reaction energy (eV) |
|---|---|---|---|
| vinyl alcohol | COC1=CC(CC=O)CN1 | 1.34 ± 0.03 | -0.56 ± 0.03 |
| diazomethane | COC1=C[C@H]2N=NC[C@H]2N1 | 1.04 ± 0.03 | -0.86 ± 0.03 |
| furan | CO[C@]12C=C[C@H](N1)[C@H]1OC=C[C@H]12 | 1.47 ± 0.04 | 0.32 ± 0.04 |
| phosphine | COC1(P)C=CCN1 | 1.69 ± 0.02 | 0.09 ± 0.03 |
| formic acid | COC1(OC=O)CC=CN1 | 0.78 ± 0.03 | 0.03 ± 0.03 |
| hydroxyborane | CO[C@H]1C=C[C@H](BO)N1 | 1.38 ± 0.03 | -0.44 ± 0.03 |
| methanethiol | COC1(SC)CC=CN1 | 1.65 ± 0.03 | -0.16 ± 0.03 |
| hydrogen bromide | COC1(Br)C=CCN1 | 0.25 ± 0.02 | -0.11 ± 0.02 |
| dimethylborane | CO[C@H]1NC=C[C@@H]1B(C)C | 0.63 ± 0.03 | -0.57 ± 0.03 |
| 1,3-butadiene | C/C=C\Cc1c[nH]c(OC)c1 | 1.90 ± 0.09 | -0.97 ± 0.03 |
| ozone | CO[C@]12NC=C[C@H]1OOO2 | -0.03 ± 0.03 | -1.90 ± 0.03 |